Computed reactant, transition state and product (gas phase, no zero-point energy; from a machine-learned potential, ±0.7 kcal/mol)

C/C=C/C(S)=C=C(C)N → C/C(N)=C1\C(S)=CC1C (ring closure (ring of 4))

Start (Å)
C 2.0 -0.9 2.6
C 1.4 -0.6 1.3
C 1.4 0.6 0.8
C 0.7 0.9 -0.5
S 1.5 2.2 -1.5
C -0.4 0.4 -0.9
C -1.6 -0.2 -1.3
C -2.9 0.5 -1.0
N -1.7 -1.4 -1.8
H 2.8 -1.6 2.5
H 1.3 -1.3 3.3
H 2.5 0.0 3.1
H 0.9 -1.4 0.8
H 1.9 1.5 1.2
H 2.7 1.9 -1.2
H -2.7 1.5 -0.5
H -3.5 -0.1 -0.4
H -3.4 0.7 -1.9
H -2.4 -1.5 -2.5
H -0.8 -1.8 -2.2

Saddle point (Å), 32.8 kcal/mol above the start
C 1.4 -1.3 2.0
C 1.5 -0.6 0.7
C 1.7 0.8 0.6
C 0.9 1.2 -0.5
S 1.0 2.6 -1.5
C -0.0 0.2 -0.7
C -1.3 -0.2 -0.8
C -2.4 0.7 -0.8
N -1.7 -1.6 -0.8
H 2.0 -2.2 2.0
H 0.4 -1.6 2.2
H 1.7 -0.7 2.8
H 1.7 -1.2 -0.2
H 2.2 1.4 1.3
H 2.3 2.9 -1.4
H -2.1 1.8 -0.8
H -3.1 0.6 -0.0
H -3.0 0.6 -1.8
H -2.4 -1.8 -1.4
H -0.9 -2.2 -1.0

Product (Å), -7.9 kcal/mol from the start
C 1.1 -1.3 1.7
C 1.3 -0.7 0.3
C 2.0 0.6 0.2
C 1.0 1.3 -0.2
S 0.6 2.9 -0.7
C 0.1 0.1 -0.3
C -1.2 -0.2 -0.6
C -2.2 0.8 -1.1
N -1.7 -1.5 -0.4
H 2.0 -1.7 2.1
H 0.4 -2.2 1.7
H 0.7 -0.6 2.4
H 1.6 -1.5 -0.4
H 3.0 0.9 0.5
H 1.9 3.4 -0.5
H -1.7 1.8 -1.1
H -3.0 0.8 -0.4
H -2.5 0.5 -2.1
H -2.4 -1.7 -1.0
H -1.0 -2.2 -0.3

Changing bonds at start, saddle and product (Å; atoms numbered as listed): C2–C6 3.03, 2.16, 1.54


CC(=C\O)/C(=C/P)C(C)C → C.C/C=C(C=P)/C(C)=C/O (loss of methane)

Start (Å)
C 2.3 0.9 0.5
C 1.2 0.1 1.0
C 1.3 -0.7 2.1
O 2.4 -0.9 2.8
C -0.1 0.2 0.3
C -1.2 0.6 1.0
P -2.9 0.8 0.5
C -0.1 -0.2 -1.2
C -0.6 -1.6 -1.3
C -0.9 0.8 -2.1
H 2.4 1.9 1.1
H 3.3 0.4 0.6
H 2.2 1.2 -0.5
H 0.4 -1.3 2.4
H 3.1 -0.3 2.5
H -1.1 0.9 2.0
H -3.5 0.3 1.7
H -3.2 -0.4 -0.2
H 0.9 -0.1 -1.5
H -0.5 -1.9 -2.4
H 0.0 -2.3 -0.7
H -1.6 -1.7 -1.0
H -1.9 0.8 -1.9
H -0.7 0.5 -3.1
H -0.5 1.8 -2.0

Saddle point (Å), 72.0 kcal/mol above the start
C 2.5 1.0 0.4
C 1.3 0.2 1.0
C 1.4 -0.7 2.0
O 2.5 -1.0 2.7
C -0.0 0.4 0.4
C -1.1 0.6 1.2
P -2.8 0.5 0.5
C -0.2 0.2 -1.0
C -1.3 -1.7 -1.2
C -0.9 1.1 -2.0
H 2.5 2.0 0.8
H 3.4 0.5 0.7
H 2.4 1.0 -0.7
H 0.6 -1.3 2.3
H 3.3 -0.4 2.4
H -1.0 0.6 2.2
H -3.3 -0.2 1.7
H -2.1 -0.7 -0.5
H 0.7 -0.3 -1.5
H -0.7 -1.7 -2.0
H -1.0 -2.3 -0.3
H -2.3 -2.0 -1.5
H -1.9 1.3 -1.6
H -1.0 0.6 -3.0
H -0.4 2.0 -2.2

Product (Å), 12.8 kcal/mol from the start
C 2.3 0.2 0.2
C 1.0 0.1 0.9
C 0.8 -0.8 1.9
O 1.8 -1.6 2.5
C -0.2 0.8 0.4
C -1.4 0.9 1.3
P -2.9 0.4 0.9
C -0.2 1.4 -0.8
C -0.2 -2.6 -1.5
C -1.3 2.2 -1.5
H 2.5 1.3 -0.1
H 3.1 -0.1 0.8
H 2.3 -0.3 -0.8
H -0.1 -0.9 2.4
H 2.6 -1.4 2.0
H -1.2 1.2 2.3
H -3.5 0.6 2.1
H -0.5 -1.6 -1.1
H 0.7 1.3 -1.4
H 0.5 -2.4 -2.3
H 0.2 -3.2 -0.7
H -1.1 -3.0 -1.9
H -2.0 2.5 -0.8
H -1.7 1.7 -2.3
H -0.8 3.1 -1.9

Bond lengths, start to saddle to product (Å; atoms in order): P7–H18 1.41, 1.68, 3.65; C8–C9 1.53, 2.19, 4.03; C9–H18 3.07, 1.41, 1.09